Loss of water: 15 computed examples (gas phase, no zero-point energy; products apart; closed-shell steps only; ±0.02 eV)

(barrier, reaction energy; eV)
CC1(O)COCN(O)C1 | CC1(O)C=NCOC1.O | 2.78 | -0.94
CC1(O)COCN(O)C1 | CC1=CN(O)COC1.O | 3.53 | 0.74
CC[C@H](O)[C@H](O)F | CC/C(O)=C/F.O | 3.80 | 0.89
CC(C)(O)[SiH2]O | C=C(C)[SiH2]O.O | 2.45 | 0.47
C=NCOC/C(CNO)=N\C | C=NCOC/C(C=N)=N\C.O | 2.61 | -1.05
C=C(S)C(O)O | C=C1SC1O.O | 1.76 | 1.06
CCSCN(C)O | CCS/C=N/C.O | 2.66 | -1.12
CC(F)N(N)O | CC(F)N=N.O | 1.73 | -0.61
C=CCS/C=C/CCO | C=C/C=C/SCC=C.O | 2.96 | 0.31
CC(O)(CN)N/N=C/S | C/C(CN)=N/N=C/S.O | 2.35 | 0.37
CC(CCF)C(C)(C)O | CC(C)=C(C)CCF.O | 3.08 | 0.56
CC(=C=CO)NCS | C#C/C(C)=N/CS.O | 2.23 | 0.68
C=CC(S)S/C=C\CCO | C=C/C=C\SC(S)C=C.O | 2.69 | 0.38
CC[C@H](O)[C@H](O)F | C/C=C/C(O)F.O | 3.23 | 0.70
OCC(O)C=C=CF | O.OCC=C=C=CF | 3.10 | 0.89